Loss of ethylene: 10 computed examples (gas phase, no zero-point energy; products apart; closed-shell steps only; ±3 kJ/mol)

barrier, reaction energy in kJ/mol
- CCC(=C=S)[Si](C)(C)F → C=C.C[Si](C)(F)C#CS: 231, 165
- CCC(CCO)(N=O)OC → C=C.CO/C(CCO)=N\O: 200, 40
- CCN1C=CC(=C=O)C1=O → C=C.O=C=C1CC=NC1=O: 288, 139
- C=C[Si](C)(C)ON → C=C.C[Si]1(C)NO1: 299, 116
- CB1OCCC1C → C=C.CC(C)B=O: 379, 92
- CCO/C(=C/Cl)C(=S)ON → C=C.NOC(=S)C(=O)CCl: 189, 38
- C=C[C@@]1(N)CCC[C@@H](F)N1C → C=C.CN1C(=N)CCCC1F: 333, 37
- CCN(C)/N=C(\F)Cl → C/N=N/C(F)Cl.C=C: 240, 89
- C=C[C@@](O)(F)[C@@H](C)C(C)=N → C=C.CC(=N)C(C)C(=O)F: 382, 51
- CC/C(C)=N/C(C)CC → C/C=N/C(C)CC.C=C: 255, 115